Calculated reactions and barriers (electronic energies, gas phase; reactants and products apart)

CCN(/C=C(/C)Cl)C([NH2:1])=[S:2] → CCN(/C=C(/C)Cl)C(=[NH:1])[SH:2] ([1,3] hydrogen shift): broken N1-H3; formed S2-H3; ΔE 0.63 ± 0.03 eV   Ea = 1.71 ± 0.03 eV

CCN(/C=[C:1](/C)Cl)C(=S)[NH2:2] → CC/[N+](=C/[CH:1](C)Cl)C([S-])=[NH:2] ([1,5] hydrogen shift): broken N2-H3; formed C1-H3; ΔE 1.01 ± 0.03 eV   Ea = 2.05 ± 0.03 eV

CC[N:1](/C=C(/C)Cl)C(=S)[NH2:2] → CC[NH+:1](/C=C(/C)Cl)C([S-])=[NH:2] ([1,3] hydrogen shift): broken N2-H3; formed N1-H3; ΔE 1.10 ± 0.03 eV   Ea = 2.05 ± 0.03 eV

CCN(/C=[C:1](/C)Cl)C(=S)[NH2:2] → CC/[N+](=C\[CH:1](C)Cl)C([S-])=[NH:2] ([1,5] hydrogen shift): broken N2-H3; formed C1-H3; ΔE 1.02 ± 0.03 eV   Ea = 2.96 ± 0.03 eV

CC[N:1](/C=[C:2](/C)Cl)[C:3](=S)[NH2:4] → CC/[N:1]=C\[CH:2](C)Cl.S=[C:3]=[NH:4] (fragmentation): broken N1-C3, N4-H5; formed C2-H5; ΔE 0.98 ± 0.03 eV   Ea = 3.17 ± 0.03 eV

CCN(/C=[C:1](/[CH3:2])[Cl:3])C(N)=S → CCN(C=[C:1]=[CH2:2])C(N)=S.[ClH:3] (loss of hydrogen chloride): broken C1-Cl3, C2-H4; formed Cl3-H4; ΔE 1.41 ± 0.03 eV   Ea = 3.27 ± 0.03 eV

Br[C:2]1([OH:1])C[S:3]1.OC1([NH2:4])COC1 → Br[C:2](C[SH:3])=[O:1].OC1([NH2:4])COC1 (exchange): broken O1-H5, C2-S3, N4-H6; formed S3-H6, H5-N4; ΔE -0.77 ± 0.03 eV   Ea = -0.04 ± 0.03 eV

CCC[C@@:1]1(C)N=C[C@@H:2]1Br → CCC/[C:1](C)=N/C=[CH:2]/Br (ring opening): broken C1-C2; ΔE -0.21 ± 0.03 eV   Ea = 1.41 ± 0.03 eV

CCC[C@@:1]1(C)[N:2]=[CH:3][C@@H:4]1Br → CCC/[C:1](C)=[CH:4]/Br.[N:2]#[CH:3] (retro-[2+2] cycloaddition): broken C1-N2, C3-C4; ΔE 0.12 ± 0.03 eV   Ea = 3.05 ± 0.09 eV

CC(C)(F)[C:1]#C[O:2][CH2:3][NH2:4] → CC(C)(F)[CH:1]=C=[O:2].[CH2:3]=[NH:4] (fragmentation): broken O2-C3, N4-H5; formed C1-H5; ΔE -0.47 ± 0.03 eV   Ea = 0.85 ± 0.03 eV

C[C:1](C)(C#C[O:3][CH2:4][NH2:5])[F:2] → C[C:1](C)=C=C=[O:3].[CH2:4]=[NH:5].[FH:2] (fragmentation): broken C1-F2, O3-C4, N5-H6; formed F2-H6; ΔE 0.70 ± 0.03 eV   Ea = 0.99 ± 0.03 eV

C[C:2](C#COCN)([CH3:1])[F:3] → C[C:2](C#COCN)=[CH2:1].[FH:3] (loss of hydrogen fluoride): broken C1-H4, C2-F3; formed F3-H4; ΔE 0.58 ± 0.03 eV   Ea = 2.40 ± 0.03 eV

ClCC([N:3](C1=NC1)[P:2](Br)[CH3:1])=[O:4] → Br[P:2]=[CH2:1].ClC/C(=[N:3]\C1=NC1)[OH:4] (fragmentation): broken C1-H5, P2-N3; formed O4-H5; ΔE 1.80 ± 0.03 eV   Ea = 2.06 ± 0.03 eV

CP(Br)[N:1](C1=[N:4]C1)[C:2](=O)[CH2:3]Cl → CP(Br)/[N:1]=C1\C[NH:4]1.O=[C:2]=[CH:3]Cl (fragmentation): broken N1-C2, C3-H5; formed N4-H5; ΔE 1.68 ± 0.03 eV   Ea = 2.13 ± 0.03 eV

O=C(CCl)[N:3](C1=[N:4]C1)[P:2](Br)[CH3:1] → Br[P:2]=[CH2:1].O=C(CCl)/[N:3]=C1\C[NH:4]1 (fragmentation): broken C1-H5, P2-N3; formed N4-H5; ΔE 1.62 ± 0.03 eV   Ea = 2.19 ± 0.03 eV

O=C(CCl)N(C1=NC1)[P:2]([CH3:1])[Br:3] → O=C(CCl)N(C1=NC1)[P:2]=[CH2:1].[BrH:3] (loss of hydrogen bromide): broken C1-H4, P2-Br3; formed Br3-H4; ΔE 1.76 ± 0.03 eV   Ea = 2.60 ± 0.03 eV

CP(Br)N(C1=NC1)C(=[O:1])[CH2:2]Cl → CP(Br)N(C1=NC1)/C([OH:1])=[CH:2]\Cl ([1,3] hydrogen shift): broken C2-H3; formed O1-H3; ΔE 0.72 ± 0.03 eV   Ea = 2.89 ± 0.03 eV

CP(Br)[N:1](C1=[N:4]C1)[C:2](=O)[CH2:3]Cl → CP(Br)/[N:1]=C1/C[NH:4]1.O=[C:2]=[CH:3]Cl (fragmentation): broken N1-C2, C3-H5; formed N4-H5; ΔE 1.69 ± 0.03 eV   Ea = 3.04 ± 0.03 eV

CC1C[CH:4]=[C:3]1C.FC(Cl)C1=[N:1][CH2:2]1 → C[C@H]1C[CH2:4][C@:3]1(C)[N:1]1C([C@H](F)Cl)=[CH:2]1 (addition): broken C2-H5; formed N1-C3, H5-C4; ΔE 0.28 ± 0.04 eV   Ea = 1.69 ± 0.04 eV

CC1C[CH:3]=[C:2]1C.FC(Cl)C1=N[CH2:1]1 → C[C@H]1C[CH2:3][C@:2]1(C)[C@@H:1]1N=C1[C@H](F)Cl (addition): broken C1-H4; formed C1-C2, H4-C3; ΔE -1.30 ± 0.04 eV   Ea = 3.80 ± 0.04 eV

C=C1CC([NH2:1])=[N:2]1.SCS[CH:4]=[CH2:3] → C=C1CC(=[NH:1])[N:2]1[CH:4](SCS)[CH3:3] (addition): broken N1-H5; formed N2-C4, H5-C3; ΔE -1.08 ± 0.03 eV   Ea = 1.54 ± 0.03 eV

C=C1[CH2:1]C(N)=[N:2]1.SCS[CH:4]=[CH2:3] → C=C1[CH:1]=C(N)[N:2]1[CH2:3][CH2:4]SCS (addition): broken C1-H5; formed N2-C3, H5-C4; ΔE -0.17 ± 0.03 eV   Ea = 1.78 ± 0.03 eV

C(#[CH:1])[O:2][CH:3]1OSC[CH2:4]1 → C(=[CH2:1])=[O:2].C1SO[CH:3]=[CH:4]1 (loss of ketene): broken O2-C3, C4-H5; formed C1-H5; ΔE -0.56 ± 0.03 eV   Ea = 1.33 ± 0.02 eV

C(#[CH:1])[O:2][CH:3]1CC[S:4][O:5]1 → C(=[CH:1][S:4]CC[CH:3]=[O:5])=[O:2] (rearrangement): broken O2-C3, S4-O5; formed C1-S4; ΔE -1.89 ± 0.03 eV   Ea = 1.78 ± 0.03 eV

C#COC1C[CH2:1][S:2][O:3]1 → C#COC(C[CH:1]=[S:2])[OH:3] (rearrangement): broken C1-H4, S2-O3; formed O3-H4; ΔE -0.08 ± 0.02 eV   Ea = 3.29 ± 0.02 eV

O[C@H:1]1CO[C@@:2]1(F)C=S → [OH+]=[CH:1]CO/[C:2](F)=C/[S-] (ring opening): broken C1-C2; ΔE 1.84 ± 0.09 eV   Ea = 1.94 ± 0.09 eV

F[C@@]1(C=S)O[CH2:3][C@@H:2]1[OH:1] → FC(C=S)(O[CH3:3])[CH:2]=[O:1] (rearrangement): broken O1-H4, C2-C3; formed C3-H4; ΔE -0.07 ± 0.02 eV   Ea = 3.72 ± 0.02 eV

N/C(O)=C(\C(=O)[OH:2])N1CC1=[CH2:1] → N/C(O)=C(\C(=O)[O-:2])[N+]1=C([CH3:1])C1 ([1,6] hydrogen shift): broken O2-H3; formed C1-H3; ΔE 0.90 ± 0.04 eV   Ea = 1.38 ± 0.03 eV

C=C1CN1/[C:1](C(=[O:2])[OH:3])=C(\O)[NH2:4] → C=C1CN1[CH:1](C([OH:2])=[O:3])C(O)=[NH:4] (rearrangement): broken O3-H5, N4-H6; formed C1-H5, O2-H6; ΔE 0.04 ± 0.03 eV   Ea = 2.26 ± 0.03 eV

N/[C:2](O)=C(\C(=O)O)N1CC1=[CH2:1] → N[C:2]1(O)/C(=C(/[O-])O)[N+]2=C(C2)[CH2:1]1 (ring closure (ring of 5)): formed C1-C2; ΔE 1.56 ± 0.03 eV   Ea = 2.51 ± 0.03 eV

N/C(O)=[C:3](\C(O)=[O:4])[N:2]1CC1=[CH2:1] → NC(O)=[C:3]=C(O)[O:4][CH2:1]C1=[N:2]C1 ([3,3] sigmatropic shift): broken N2-C3; formed C1-O4; ΔE 2.22 ± 0.03 eV   Ea = 3.53 ± 0.04 eV

C[C@@H]1OCOC[Si@H]1C([OH:1])=[S:2] → C[C@@H]1OCOC[Si@H]1C(=[O:1])[SH:2] ([1,3] hydrogen shift): broken O1-H3; formed S2-H3; ΔE 0.03 ± 0.03 eV   Ea = 1.39 ± 0.03 eV

C[C@@H]1OCOC[Si@H:1]1[C:2]([OH:3])=[S:4] → C[C@@H]1OCOC[Si@@:1]1([C:2]#[O+:3])[S-:4].[H:5][H:6] (loss of hydrogen): broken Si1-H5, C2-S4, O3-H6; formed Si1-S4, H5-H6; ΔE 0.29 ± 0.03 eV   Ea = 2.21 ± 0.03 eV

C[C@@H:1]1[O:2]COC[Si@H:3]1C(O)=S → C[CH2:1][Si:3]1(C(O)=S)COC[O:2]1 (rearrangement): broken C1-O2, Si3-H4; formed C1-H4, O2-Si3; ΔE -1.77 ± 0.03 eV   Ea = 2.25 ± 0.03 eV

C[C@@H]1OCOC[Si@H:1]1C(O)=[S:2] → CC1OCOC/[Si:1]1=C(\O)[SH:2] ([1,3] hydrogen shift): broken Si1-H3; formed S2-H3; ΔE 1.66 ± 0.03 eV   Ea = 2.30 ± 0.03 eV

C=[C:1]1[C@@H:2](F)[N:3]2C[C@@H:4]12 → C=[C:1]=[CH:4]C/[N:3]=[CH:2]\F (rearrangement): broken C1-C2, N3-C4; ΔE -0.45 ± 0.02 eV   Ea = 1.39 ± 0.02 eV

C=C1[C@H]2[N:3]([C@@H:1]1[F:2])[CH2:4]2 → C=C1C([CH2:4][F:2])[N:3]=[CH:1]1 (rearrangement): broken C1-F2, N3-C4; formed F2-C4; ΔE -0.51 ± 0.02 eV   Ea = 3.04 ± 0.02 eV

F[C@H]1C(=[CH2:1])[C@@H:4]2[N:2]1[CH2:3]2 → FC1C([CH3:1])=[CH:4][CH:3]=[N:2]1 (rearrangement): broken N2-C4, C3-H5; formed C1-H5; ΔE -1.82 ± 0.02 eV   Ea = 3.61 ± 0.09 eV